Calculated reaction path (gas phase, electronic energies; ±0.7 kcal/mol)

COCCCF → C=CCOC.F (loss of hydrogen fluoride)

15
reactant, positions in Å
C 1.3 0.6 0.2
C 0.6 1.9 -0.2
F 0.5 1.9 -1.6
C 0.4 -0.6 -0.2
O -0.8 -0.5 0.6
C -1.7 -1.6 0.2
H 2.2 0.5 -0.3
H 1.4 0.6 1.3
H 1.2 2.8 0.1
H -0.4 2.0 0.1
H 0.2 -0.6 -1.2
H 1.0 -1.5 0.1
H -1.9 -1.6 -0.8
H -1.2 -2.6 0.4
H -2.5 -1.5 0.8

15
transition state, 63.4 kcal/mol above the reactant
C 1.0 0.7 0.2
C 0.6 1.9 -0.3
F 1.9 1.9 -1.7
C 0.2 -0.6 -0.1
O -0.9 -0.6 0.8
C -1.7 -1.7 0.6
H 1.8 0.9 -0.8
H 1.6 0.7 1.1
H 1.0 2.8 0.1
H -0.2 2.0 -1.0
H -0.2 -0.5 -1.1
H 0.8 -1.5 0.0
H -2.1 -1.8 -0.4
H -1.1 -2.7 0.8
H -2.5 -1.7 1.4

15
product, 10.5 kcal/mol relative to the reactant
C 0.6 1.0 0.4
C 0.5 2.1 -0.3
F 2.8 0.4 -1.8
C -0.1 -0.3 -0.1
O -1.0 -0.7 1.0
C -1.6 -1.9 0.7
H 2.2 0.9 -1.2
H 1.1 0.9 1.3
H 1.1 3.0 -0.0
H -0.0 2.2 -1.3
H -0.7 -0.1 -1.0
H 0.6 -1.0 -0.3
H -2.2 -1.9 -0.2
H -0.8 -2.7 0.6
H -2.2 -2.2 1.6

Changing bonds at start, saddle and product (Å; atoms numbered as listed): C1–H7 1.09, 1.31, 2.28; C2–F3 1.39, 1.92, 3.14; F3–H7 2.60, 1.30, 0.93


O=P(O)(O)O/C(CCl)=[O+]\[Al-]([Cl])([Cl])[Cl] → O[P+](O)(O)O/C(=C\Cl)[O][Al-]([Cl])([Cl])[Cl] ([1,5] hydrogen shift)

17
reactant, positions in Å
C -1.6 1.0 -1.1
C -0.7 0.7 0.1
O -1.2 0.8 1.2
O 0.5 0.2 -0.1
P 1.0 -0.8 -1.2
O -0.1 -1.3 -2.0
O 2.2 -0.1 -2.0
O 1.9 -1.8 -0.3
Cl -0.7 2.0 -2.2
H -1.9 0.1 -1.6
H -2.4 1.6 -0.7
H 1.8 0.3 -2.8
H 1.4 -2.0 0.5
Al -0.4 0.1 2.8
Cl 0.0 -2.0 2.2
Cl 1.3 1.2 3.1
Cl -1.9 0.2 4.2

17
transition state, 29.5 kcal/mol above the reactant
C -1.1 1.4 -0.9
C -0.0 1.2 -0.0
O -0.0 1.4 1.2
O 1.0 0.4 -0.5
P 0.6 -1.1 -1.1
O -0.9 -1.1 -1.2
O 1.3 -1.1 -2.5
O 1.4 -2.1 -0.3
Cl -0.7 1.7 -2.6
H -1.3 -0.0 -0.9
H -1.9 2.0 -0.5
H 0.9 -0.6 -3.2
H 1.3 -2.0 0.6
Al -0.3 0.3 2.7
Cl 1.2 -1.2 2.6
Cl 0.0 1.6 4.4
Cl -2.2 -0.4 2.3

17
product, 10.3 kcal/mol relative to the reactant
C -0.6 2.1 -1.0
C 0.1 1.3 -0.1
O 0.1 1.5 1.2
O 0.9 0.3 -0.5
P 0.5 -1.1 -1.0
O -1.0 -1.3 -0.9
O 0.8 -1.3 -2.5
O 1.3 -2.2 -0.4
Cl -0.5 1.8 -2.7
H -1.4 -1.1 0.0
H -1.2 2.9 -0.7
H 0.4 -0.6 -3.1
H 1.5 -2.0 0.6
Al -0.2 0.4 2.5
Cl 1.3 -1.1 2.5
Cl -0.4 1.4 4.3
Cl -2.0 -0.7 1.9

Bond lengths, start to saddle to product (Å; atoms in order): C1–H10 1.09, 1.45, 3.44; O6–H10 2.32, 1.22, 1.00